Computed reactions, easiest found (gas phase, electronic energies; products apart; closed-shell steps only)

Reactions of C/N=C1/CC(O)CO1

| product | reaction energy (kcal/mol) | barrier (kcal/mol) | kind |
|---|---|---|---|
| C/N=C1/C=CCO1.O | +9.2 ± 0.6 | 66.8 ± 0.6 | loss of water |
| CNC1=CC(O)CO1 | +6.2 ± 0.6 | 73.9 ± 0.6 | [1,3] hydrogen shift |
| C/N=C1/CC=CO1.O | +11.7 ± 0.6 | 75.8 ± 0.6 | loss of water |
| C/N=C/CC(O)C=O | +9.8 ± 0.6 | 81.2 ± 0.6 |  |
| C/N=C(/C)OCC=O | +13.4 ± 0.6 | 89.6 ± 0.6 |  |
| C/N=C(/CC=O)OC | +13.8 ± 0.6 | 92.8 ± 0.6 |  |

---

Reactions of CC(=O)C(Cl)=C=CC=N

| product | reaction energy (kcal/mol) | barrier (kcal/mol) | kind |
|---|---|---|---|
| C/C(O)=C(\Cl)C#CC=N | +5.2 ± 0.6 | 43.9 ± 0.7 | [1,5] hydrogen shift |
| C#CC(Cl)C(C)=O.C#N | +14.6 ± 0.6 | 48.1 ± 0.7 | loss of hydrogen cyanide |
| CC(=O)/C(Cl)=C\C=C=N | -12.2 ± 0.6 | 64.3 ± 0.6 | [1,3] hydrogen shift |
| CC=O.N=C=CC#CCl | +40.5 ± 0.6 | 88.5 ± 0.7 | loss of acetaldehyde |

---

Reactions of CCO[C@H](C)[C@@]1(C)C[C@H]1F

| product | reaction energy (kcal/mol) | barrier (kcal/mol) | kind |
|---|---|---|---|
| C=C(CCF)C(C)OCC | -5.8 ± 0.7 | 68.3 ± 0.7 |  |
| C=C[C@@]1(C)C[C@H]1F.CCO | +21.0 ± 0.7 | 70.9 ± 0.7 | loss of ethanol |
| C=C(F)[C@H](C)[C@@H](C)OCC | -8.5 ± 0.7 | 74.2 ± 0.7 |  |
| CCO[C@H](C)[C@H](C)/C=C/F | -4.5 ± 0.7 | 75.6 ± 2.1 |  |